Easiest computed reactions found for C=CCCC(=O)SC, by partner (electronic energies, gas phase; relative to separate molecules; ±0.8 kcal/mol)

| partner | products | barrier (kcal/mol) | reaction energy (kcal/mol) |
|---|---|---|---|
| phosphine | CSC(=O)CCC(C)P | 45.4 | -24.6 |
| hydrogen chloride | C=CCCC(O)(Cl)SC | 23.9 | +3.5 |
| formic acid | C=CCCC(O)(OC=O)SC | 17.5 | +2.6 |
| 2-methoxybutadiene | C=C(CCC/C=C/CC(=O)SC)OC | 34.1 | -22.7 |
| ozone | CSC(=O)CCC1COOO1 | 2.6 | -57.4 |
| methylamine | C=CCCC(O)(NC)SC | 34.9 | -0.9 |
| hydrogen cyanide | CSC(=O)C/C=C/CC=N | 36.6 | -9.2 |
| ethanol | CCOC(C)CCC(=O)SC | 53.4 | -19.1 |
| boron trifluoride | CSC(=O)CCC(CF)B(F)F | 38.9 | +18.9 |
| nitrone | CSC(=O)CCC1CON(C)C1 | 16.1 | -30.5 |